Isomers by computed energy, eV (gas phase, electronic energies; best shapes found)

| isomer | energy |
|---|---|
| C/C=C(/C)CC(C)=O | 0.00 |
| C=C[C@@]1(C)C[C@@]1(C)O | 1.02 ± 0.01 |
| C[C@@H]1O[C@]2(C)C[C@]12C | 1.36 ± 0.01 |
| C=C1C[C@]1(C)[C@H](C)O | 1.38 ± 0.01 |
| CC1=C[C@]1(C)[C@H](C)O | 1.89 ± 0.01 |

| isomer | energy |
|---|---|
| C=C/C=C\C=S | 0.00 |
| C=C1C=CC1S | 0.62 ± 0.02 |
| C=C=C/C=C/S | 0.69 ± 0.02 |
| CC1=C[C@@H]2S[C@H]12 | 0.93 ± 0.02 |
| CC1=CC=C1S | 1.90 ± 0.02 |
| SCC1=CC=C1 | 2.15 ± 0.02 |

| isomer | energy |
|---|---|
| CC(C)C(O)NP | 0.00 |
| CC(C)NC(O)P | 0.49 ± 0.02 |
| CC(C)C(P)NO | 1.74 ± 0.02 |

| isomer | energy |
|---|---|
| N=C(CBr)C(=O)CO | 0.00 |
| N#CCOC(Br)CO | 0.24 ± 0.02 |
| COC(Br)(C#N)CO | 0.40 ± 0.02 |
| N=C1COC1(Br)CO | 0.89 ± 0.02 |
| N[C@@]12CO[C@]1(Br)CO2 | 1.35 ± 0.02 |

| isomer | energy |
|---|---|
| O/C=C1\CCN=NC1 | 0.00 |
| O=CC12CCNN1C2 | 0.21 ± 0.02 |
| [O-]/C=C1/CCN=[NH+]C1 | 1.23 ± 0.09 |
| [CH]N1NCCC1C=O | 1.44 ± 0.02 |

| isomer | energy |
|---|---|
| CC(C)=NCC(F)S | 0.00 |
| C=C(C)[C@H](N)[C@@H](F)S | 0.23 ± 0.02 |
| CC1(C)N[C@@H]1[C@@H](F)S | 0.50 ± 0.02 |
| CC(C)(S)[C@@H]1N[C@H]1F | 0.54 ± 0.02 |
| CC1(C)[NH2+][C-]1C(F)S | 2.45 ± 0.02 |